[3,3] sigmatropic shift, calculated (electronic energies, gas phase; closed-shell steps only)

barrier, reaction energy in kcal/mol
C=C=COC=C=O>>C#COC(=C)C=O  48.1 ± 0.3  -4.5 ± 0.3
C=CC(=C)C(C)C(=O)F>>C=C=CCO/C(F)=C/C  69.7 ± 0.6  46.7 ± 0.6
C/C=C1\OC(N)=C=CCC1C>>C[C@@H]1C(=O)[C@@H](C)C[C@@H]1C#CN  34.0 ± 0.8  -23.6 ± 0.8
C#CCC(C)C(C)=S>>C=C=CS/C(C)=C\C  30.4 ± 0.6  3.8 ± 0.6
C=CN(O)CC(C)=O>>C=C(C)OC/C=N\O  50.8 ± 0.6  3.7 ± 0.6
C=CCCC(=O)C(O)F>>C=CCOC(=C)C(O)F  56.0 ± 0.6  19.5 ± 0.6
C=C=CC(C=C)N=O>>C#CCC/C=C/N=O  33.2 ± 0.6  -4.3 ± 0.6
CSC#COC(C)(C)C#CN>>CSC(=C=O)C(N)=C=C(C)C  9.7 ± 0.8  -44.2 ± 0.8
C/C=C1\OC(N)=C=CCC1C>>C[C@@H]1C[C@H](C#CN)[C@H](C)C1=O  34.1 ± 0.8  -22.8 ± 0.8
C=CCC(O)C(C)=O>>C=CCO/C(C)=C/O  56.3 ± 0.3  27.3 ± 0.3
C=C(Br)C(CC)N=C=O>>CC/C=C(\Br)COC#N  44.2 ± 0.6  26.3 ± 0.6
C=CN(CC)C(C)=C=O>>CC#COC/C=N\CC  63.7 ± 0.6  31.2 ± 0.6